[R]C=CC(CO)OC=C ([3,3] sigmatropic shift): computed barriers against R (gas phase, no zero-point energy; lowest routes found; ±3 kJ/mol)

R = silyl: C=COC(/C=C/[SiH3])CO → O=CCC([SiH3])/C=C/CO

barrier relative to R = H, reaction energy (kJ/mol)
silyl: -6, -55
chloromethyl: -10, -68
dimethylphosphino: 11, -55
cyano: -2, -49
phenoxy: 4, -62
H: 0, -61
(R = H: 140 kJ/mol)